Loss of ethylene, calculated barrier and reaction energy (electronic energies, gas phase; products apart; closed-shell steps only; ±0.6 kcal/mol)

(barrier, reaction energy; kcal/mol)
CCNC#CC(N)P>>C=C.N=C=CC(N)P  50  9
CCC(O)C=C=C=N>>C=C.N=C=C/C=C\O  52  10
CCC(C)(O)C#COCO>>C=C.CC(O)=C=COCO  54  17
CCC=C=CC(O)CCl>>C#CCC(O)CCl.C=C  58  28
CCN1NCN=C1C>>C=C.CC1=NNCN1  59  22
BOC=C=C(C)CC>>BOCC#CC.C=C  59  28
C=CC(=C=C(C)F)CC>>C=C.C=CC#CC(C)F  60  29
C=CC(F)(CC)CCCBr>>C/C=C(\F)CCCBr.C=C  61  25
CCCC1=C(Br)N(C#CS)C1>>C=C.C=C1CN(C#CS)C1Br  62  24
CCNC(=O)OBr>>C=C.N=C(O)OBr  65  41
CCC1C(CF)=CN1N>>C=C.NN1C=C(CF)C1  68  30
C#CC#CC1(OCC)CO1>>C#CC#CC1(O)CO1.C=C  70  19